Calculated reactions, lowest barriers found (gas phase, electronic energies; relative to separate molecules; products apart, ions in contact; closed-shell steps only; from a machine-learned potential)

reaction, barrier, reaction energy (kcal/mol)
CO/C(OC(C)(N)[SiH3])=C(/C)Cl>>CC(=N)[SiH3].COC(=O)C(C)Cl  18.9 ± 0.8  -12.2 ± 0.8
CO/C(OC(C)(N)[SiH3])=C(/C)Cl>>COC(=O)[C@](C)(Cl)[C@](C)(N)[SiH3]  28.3 ± 0.8  -30.9 ± 0.8
CO/C(OC(C)(N)[SiH3])=C(/C)Cl>>CC(N)([SiH3])OC(=O)C(C)(C)Cl  49.5 ± 2.1  -40.8 ± 0.8
CO/C(OC(C)(N)[SiH3])=C(/C)Cl>>C=C([SiH3])O/C(OC)=C(\C)Cl.N  75.7 ± 0.8  18.4 ± 0.8
CO/C(OC(C)(N)[SiH3])=C(/C)Cl>>C=C=C(OC)OC(C)(N)[SiH3].Cl  79.3 ± 0.8  37.9 ± 0.8
CC(=C=O)/C=C(\C)F>>C=C(F)/C=C(/C)C=O  35.2 ± 0.6  -1.9 ± 0.6
CC(=C=O)/C=C(\C)F>>CC1=CC(F)CC1=O  76.9 ± 0.6  -26.0 ± 0.6
Br.C1=CCCC1>>BrC1CCCC1  28.8 ± 0.4  -20.8 ± 0.5
Br.C1=CCCC1>>CC/C=C\CBr  70.5 ± 0.4  -4.0 ± 0.5
Br.C1=CCCC1>>CCC/C=C\Br  72.5 ± 0.4  -3.3 ± 0.5
Br.C1=CCCC1>>BrC1=CCCC1.[H][H]  89.5 ± 0.4  14.8 ± 0.4
Br.CSC1C=CCC1>>CS[C@H]1CCC[C@@H]1Br  26.2 ± 0.6  -20.2 ± 0.6
Br.CSC1C=CCC1>>CS[C@H]1CC[C@H](Br)C1  34.5 ± 0.6  -19.7 ± 0.6
COC#CB1CC1S>>C=CSBC#COC  21.1 ± 0.6  -30.1 ± 0.6
COC#CB1CC1S>>COC=C=BCC=S  23.8 ± 0.6  -9.4 ± 0.6
COC#CB1CC1S>>C=CB(S)C#COC  31.9 ± 0.6  -40.6 ± 0.6
C[Si](C)(C)C[C]O>>C[Si](C)(C)C.[C-]#[O+]  59.9 ± 0.5  -47.9 ± 0.5
CC(C)C1C=CCC1.NN>>CC(C)[C@H]1CCC[C@@H]1NN  52.1 ± 0.7  -18.7 ± 0.7
CCC(=O)C(=O)C(C)/C=C/O>>CCC(=O)C(=O)C(C)CC=O  62.8 ± 0.4  -8.0 ± 0.4
CCNP.FC1=CN=NC1>>CCN[PH-].FC1=CN=[NH+]C1  27.6 ± 0.7  18.6 ± 2.1
CCNP.FC1=CN=NC1>>CCNP[C@H]1N=NC[C@@H]1F  33.3 ± 2.1  -32.2 ± 0.7
CCNP.FC1=CN=NC1>>C[C@H](NP)N1C[C@H](F)C=N1  39.4 ± 0.8  -28.1 ± 0.7
CCNP.FC1=CN=NC1>>CCN(P)C1(F)CN=NC1  42.9 ± 0.7  -25.8 ± 0.7
CCNP.FC1=CN=NC1>>FC1(CCNP)C=NNC1  59.3 ± 0.7  -28.1 ± 0.7
C=CC1(O)ONC1=O>>C=CC(=O)C(=O)NO  30.6 ± 0.6  -19.3 ± 0.6
C=CC1(O)ONC1=O>>C=C/C(O)=C(/[O-])[NH+]=O  32.1 ± 0.6  9.3 ± 2.1
C=CC1(O)ONC1=O>>C=CC(=O)C1(O)NO1  32.7 ± 0.6  0.8 ± 0.6
C=CC1(O)ONC1=O>>C=CC(=O)O.N=C=O  36.1 ± 2.1  -63.1 ± 0.6
C=CC1(O)ONC1=O>>C=CC1(O)ON=C1O  66.2 ± 0.6  7.5 ± 0.6
O1C2=C1[SiH2]2.O=C=C1OC1P>>O=C=C1OC1[PH2]1C23OC12[SiH2]3  4.3 ± 0.7  -31.3 ± 0.8
C[C@H]1C[C@@H](F)[SiH2]1>>C=CC(C)[SiH2]F  38.0 ± 0.4  -50.7 ± 0.4
C[C@H]1C[C@@H](F)[SiH2]1>>C=CCC(F)[SiH3]  65.6 ± 2.0  6.4 ± 0.4
C[C@H]1C[C@@H](F)[SiH2]1>>C=C(C)[SiH2]CF  77.4 ± 2.0  -1.0 ± 0.4
C[C@H]1C[C@@H](F)[SiH2]1>>C[C@@H]1[SiH2][C@@H]1CF  88.1 ± 0.4  9.9 ± 0.4